Isomers by computed energy, kcal/mol (electronic energies, gas phase; best shapes found; ±0.7 kcal/mol)

C=C1OC[C@@H](F)[C@]1(C)OC  0.0
C#C[C@@](C)(OC)[C@H](F)CO  28.4
CO[C@@]1(C)[C@@]2(F)CO[C@]21C  35.2

---

C=CNC/N=C(\N)C=C  0.0
C=CC(N)(CC=N)N=C  8.3
C=[C-]C([NH3+])(CC=N)N=C  76.1

---

COB1ON(C)CC1O  0.0
COB(C)C(O)/C=N/O  27.9
COB(C)C(O)CN=O  38.8

---

CCC1(C(N)=O)CCCCO1  0.0
C=CCCC(O)(CC)C(N)=O  10.2
C/C=C(/CCCCO)C(N)=O  15.3
CCC1(C(=N)O)CCCCO1  16.9

---

C=C=C1C(=O)NCC1(C)C  0.0
CC1(C)CNc2occc21  3.1
C=C=C1C(O)=NCC1(C)C  10.6
C=C=CC(C)(C)CN=C=O  11.9
C=CC1=C([O-])[NH+]=CC1(C)C  17.0
C#CC1=C(O)NCC1(C)C  20.1
C=C=C(C(=O)N=C)C(C)C  26.6
C=C=C(C=O)C(C)(C)C=N  30.3
C=C=C=C(O)NCC(=C)C  50.1

---

NC1(C2[BH2-][OH+]2)CCNCC1  0.0
CCNCCC(=N)C1[BH2-][OH+]1  12.0
C=NCC[C@@](C)(N)[C@@H]1[BH2-][OH+]1  15.0
N[C@@]1([C@@H]2[BH2-][OH+]2)[CH-]C[NH2+]CC1  67.7

---

NC/C=[C-]\c1ccc(C(F)(F)F)cc1  0.0
[CH-]=C(CN)c1ccc(C(F)(F)F)cc1  9.8
NC1(C2=CC2)C=C[C-](C(F)(F)F)C=C1  36.8

---

CC/N=C(\CN)C(C)=N  0.0
C=C(N)/C(CN)=N/CC  3.0
C=C(N)C1(NCC)CN1  18.5
C/C(N)=C(/CN)N1CC1  24.3

---

CC1=C(C#N)CC1C  0.0
C=C1C(=C=N)CC1C  29.4
C[C@@]12C[C@@H]1CC2=C=N  39.2
CC1CC2=C1CC2=N  57.1

---

C[C@@H]1CO/C(=C\O)[C@H]1P  0.0
CC(CO)/C(P)=C/C=O  4.4
CC(CO)C(=P)/C=C/O  8.6
CC(CO)C(P)=C=CO  26.0